Computed reactions, easiest found (electronic energies, gas phase; closed-shell steps only; from a machine-learned potential, ±0.03 eV)

Reactions of C=C1N[C@H](CF)C(=O)[C@@H]1C

| product | barrier (eV) | reaction energy (eV) | kind |
|---|---|---|---|
| C=C1[NH2+]C(CF)C([O-])=C1C | 2.69 | +1.15 | hydrogen shift |
| CC1=N[C@H](CF)C(=O)[C@@H]1C | 2.90 | -0.35 | [1,3] hydrogen shift |
| CC(=N)C(C)C(=O)/C=C/F | 2.92 | +0.33 |  |
| CC1=[NH+]C(CF)=C([O-])C1C | 3.16 | +0.56 | [1,4] hydrogen shift |
| C=C(N/C=C/F)C(C)C=O | 3.61 | +1.06 |  |